Easiest reactions found, calculated (electronic energies, gas phase; products apart; closed-shell steps only; machine-learned potential)

C=CCCC(=N)OC

| product | barrier (eV) | reaction energy (eV) | kind |
|---|---|---|---|
| C=CCNC(=C)OC | 2.41 ± 0.02 | 0.74 ± 0.02 | [3,3] sigmatropic shift |
| COC1=NC(C)CC1 | 2.67 ± 0.02 | -0.70 ± 0.02 |  |
| C=CCCC#N.CO | 2.78 ± 0.02 | 0.54 ± 0.02 | loss of methanol |
| C=CC/C=C(/N)OC | 3.11 ± 0.02 | 0.64 ± 0.02 | [1,3] hydrogen shift |
| COC1=CCCCN1 | 3.19 ± 0.03 | -0.17 ± 0.02 |  |
| COC1CC=CCN1 | 3.76 ± 0.09 | 0.12 ± 0.02 |  |

* * *

CCCOC(=N)COC(F)(F)F

| product | barrier (eV) | reaction energy (eV) | kind |
|---|---|---|---|
| C=CC.N=C(O)COC(F)(F)F | 2.98 ± 0.04 | 0.65 ± 0.04 | loss of propene |
| CCCOC(=N)CF.O=C(F)F | 3.50 ± 0.04 | 0.48 ± 0.04 |  |
| CCCO.N=C=COC(F)(F)F | 3.82 ± 0.04 | 2.03 ± 0.04 |  |

* * *

N#Cc1ccc(COC(=N)CC=O)cc1

| product | barrier (eV) | reaction energy (eV) | kind |
|---|---|---|---|
| C=C1C=CC(C#N)=CC1NC(=O)CC=O | 2.30 ± 0.05 | 0.54 ± 0.05 | [3,3] sigmatropic shift |

* * *

COC(=N)CC#N

| product | barrier (eV) | reaction energy (eV) | kind |
|---|---|---|---|
| CNC(=O)CC#N | 2.49 ± 0.02 | -0.85 ± 0.02 | [1,3] shift of a group |
| CO/C(N)=C\C#N | 2.61 ± 0.02 | 0.18 ± 0.02 | [1,3] hydrogen shift |
| C=C=N.COC#N | 2.81 ± 0.02 | 2.21 ± 0.02 |  |
| CO.N#CCC#N | 2.92 ± 0.02 | 0.76 ± 0.02 | loss of methanol |
| CO.N#CC=C=N | 3.30 ± 0.02 | 1.57 ± 0.02 | loss of methanol |
| COC(=N)C=C=N | 3.68 ± 0.02 | 0.90 ± 0.02 |  |
| CO[C@@H]1N[C@@H]1C#N | 3.82 ± 0.09 | 1.30 ± 0.02 |  |
| COC1=NC(=N)C1 | 3.99 ± 0.02 | 0.85 ± 0.02 |  |
| C=O.N#CCC=N | 4.07 ± 0.02 | 1.10 ± 0.02 | loss of formaldehyde |
| N=C1COC(=N)C1 | 4.36 ± 0.02 | -0.04 ± 0.02 |  |
| CC#N.COC#N | 4.45 ± 0.02 | 1.00 ± 0.02 |  |

* * *

N=C(CB(O)O)OCC1CC1

| product | barrier (eV) | reaction energy (eV) | kind |
|---|---|---|---|
| N#CCB(O)O.OCC1CC1 | 2.64 ± 0.03 | 0.41 ± 0.03 |  |
| C=C1CC1.NC(=O)CB(O)O | 2.66 ± 0.03 | 0.38 ± 0.03 |  |
| N/C(=C/B(O)O)OCC1CC1 | 2.82 ± 0.03 | 0.24 ± 0.03 | [1,3] hydrogen shift |
| C=C(C)COC(=N)CB(O)O | 3.08 ± 0.09 | -0.34 ± 0.03 |  |
| C=C1CC1.N=C(O)CB(O)O | 3.33 ± 0.03 | 1.00 ± 0.03 |  |

* * *

CP(C)COC(=N)COc1ccccc1

| product | barrier (eV) | reaction energy (eV) | kind |
|---|---|---|---|
| CP(C)CO/C(N)=C\Oc1ccccc1 | 3.13 ± 0.05 | 0.65 ± 0.05 | [1,3] hydrogen shift |

* * *

CSCC(=N)OCc1ccc(N)cc1

| product | barrier (eV) | reaction energy (eV) | kind |
|---|---|---|---|
| CSCC#N.Nc1ccc(CO)cc1 | 3.03 ± 0.04 | 0.63 ± 0.04 |  |

* * *

CC(=O)CCOC(=N)CC(=O)O

| product | barrier (eV) | reaction energy (eV) | kind |
|---|---|---|---|
| C=C(N)OCCC(C)=O.O=C=O | 0.97 ± 0.04 | 0.24 ± 0.04 | loss of carbon dioxide |
| C=C=N.CC(=O)CCO.O=C=O | 2.33 ± 0.04 | 1.29 ± 0.04 |  |
| CC(=O)CCO.N=C=CC(=O)O | 3.22 ± 0.04 | 1.38 ± 0.04 |  |
| CC(=O)CCOC(=N)C=C=O.O | 3.63 ± 0.04 | 1.46 ± 0.04 | loss of water |
| C=COC(=N)CC(=O)O.CC=O | 3.67 ± 0.04 | 1.39 ± 0.04 | loss of acetaldehyde |
| C.N=C(CC(=O)O)OCC=C=O | 4.04 ± 0.04 | 1.21 ± 0.04 | loss of methane |

* * *

COC(=N)CC(=O)O

| product | barrier (eV) | reaction energy (eV) | kind |
|---|---|---|---|
| C=C(N)OC.O=C=O | 1.65 ± 0.02 | 0.23 ± 0.02 | loss of carbon dioxide |
| CO.N#CCC(=O)O | 2.90 ± 0.02 | 0.71 ± 0.02 | loss of methanol |
| COC1=NC(O)(O)C1 | 3.25 ± 0.03 | 1.28 ± 0.02 |  |
| COC(C)=N.O=C=O | 3.33 ± 0.02 | -0.30 ± 0.02 | loss of carbon dioxide |
| COC1=NC(=O)C1.O | 3.43 ± 0.02 | 1.49 ± 0.02 | loss of water |
| CC(=O)O.COC#N | 4.55 ± 0.03 | 1.13 ± 0.02 | loss of acetic acid |

* * *

N=C(Cc1ccc(F)cc1)OCCCO

| product | barrier (eV) | reaction energy (eV) | kind |
|---|---|---|---|
| Cc1ccc(F)cc1.N#COCCCO | 4.50 ± 0.05 | 1.16 ± 0.05 |  |

* * *

COC(=N)CCCO

| product | barrier (eV) | reaction energy (eV) | kind |
|---|---|---|---|
| COC1(N)CCCO1 | 1.91 ± 0.02 | -0.13 ± 0.02 |  |
| CO.N=C1CCCO1 | 2.64 ± 0.02 | 0.37 ± 0.02 | loss of methanol |
| CO.N#CCCCO | 2.79 ± 0.02 | 0.50 ± 0.02 | loss of methanol |
| CO/C(N)=C\CCO | 3.11 ± 0.02 | 0.59 ± 0.02 | [1,3] hydrogen shift |
| C=CCC(=N)OC.O | 3.13 ± 0.02 | 0.52 ± 0.02 | loss of water |
| C=O.CCC(=N)OC | 4.13 ± 0.02 | 0.79 ± 0.02 | loss of formaldehyde |
| CO/C=N/CCCO | 4.54 ± 0.09 | 0.31 ± 0.02 |  |
| CCCO.COC#N | 4.67 ± 0.02 | 1.24 ± 0.02 |  |

* * *

N=C(CCCl)OCc1ccc(F)cc1

| product | barrier (eV) | reaction energy (eV) | kind |
|---|---|---|---|
| C=C1C=CC(F)=CC1NC(=O)CCCl | 2.30 ± 0.04 | 0.54 ± 0.04 | [3,3] sigmatropic shift |
| N#CCCCl.OCc1ccc(F)cc1 | 2.82 ± 0.04 | 0.57 ± 0.04 |  |
| N[C@@]1(CCCl)OC=C2C=CC(F)=C[C@@H]21 | 3.00 ± 0.04 | 0.92 ± 0.04 |  |